Calculated barriers for different R in [R]C(Cl)CC (electronic energies, gas phase; closed-shell steps only; lowest routes found; machine-learned potential)

R = isopropenyl: C=C(C)C(Cl)CC → C=C(C)CC(C)Cl

| R | barrier (eV) | reaction energy (eV) |
|---|---|---|
| dimethylamino | 2.61 ± 0.02 | 0.24 ± 0.02 |
| hydroxymethyl | 2.69 ± 0.02 | 0.03 ± 0.02 |
| trimethylsilyl | 2.70 ± 0.02 | -0.08 ± 0.02 |
| carbamoyl | 2.82 ± 0.02 | -0.06 ± 0.02 |
| ethyl | 2.96 ± 0.02 | 0.01 ± 0.02 |
| allyl | 2.97 ± 0.02 | -0.03 ± 0.02 |
| isopropenyl | 2.98 ± 0.02 | -0.01 ± 0.02 |
| propynyl | 3.06 ± 0.02 | -0.15 ± 0.02 |
| hydroxy | 3.06 ± 0.02 | 0.09 ± 0.02 |
| fluoromethyl | 3.08 ± 0.02 | -0.06 ± 0.02 |
| H | 3.12 ± 0.01 | -0.12 ± 0.01 |
| ethynyl | 3.16 ± 0.02 | -0.18 ± 0.02 |
| fluoro | 3.39 ± 0.02 | 0.05 ± 0.02 |